[R]C#C with hydroxylamine (addition): computed barriers against R (electronic energies, gas phase; relative to separate molecules; closed-shell steps only; lowest routes found; ±2 kJ/mol)

R = 2-thienyl: C#Cc1cccs1.NO → NO/C=C/c1cccs1

barrier, reaction energy (kJ/mol)
- 2-thienyl  196  -130
- cyclopropyl  214  -121
- benzyl  209  -125
- methylthio  177  -129
- trifluoromethoxy  159  -172
- propynyl  202  -124
- methoxycarbonyl  173  -167
- trifluoromethyl  167  -167